Lowest calculated barriers found (electronic energies, gas phase)

C[C@@H]1CN2S[C@@H]2C[C@@H]1S
1. C[C@@H]1C=N[C@H](S)C[C@@H]1S; reaction energy -18.1 ± 0.6 kcal/mol, barrier 41.6 ± 0.7 kcal/mol
2. C[C@@H]1CN=C(S)C[C@@H]1S; reaction energy -25.3 ± 0.7 kcal/mol, barrier 43.0 ± 2.1 kcal/mol
3. C[C@@H]1CN=[S+][CH-]C[C@@H]1S; reaction energy 11.7 ± 0.7 kcal/mol, barrier 51.2 ± 0.6 kcal/mol  (ring opening)